Computed reactions, easiest found (gas phase, no zero-point energy; reactants and products apart; closed-shell steps only)

product, barrier, reaction energy (kcal/mol)

# CC(=O)/C(=C\C#N)N(C)CO
C=O.CN/C(=C/C#N)C(C)=O	53.4 ± 0.8	+14.2 ± 0.8  (loss of formaldehyde)
C=C(O)/C(=C\C#N)N(C)CO	72.6 ± 0.8	+10.1 ± 0.8  ([1,3] hydrogen shift)
CN(CO)/C(C=O)=C/C1=NC1	82.4 ± 0.8	+42.7 ± 0.8
CC(=O)C(=C=C=N)N(C)CO	108.4 ± 0.8	+32.8 ± 0.8

---

# C=C1CC=CC(=C(C)C)C1Cl
C=C1C=CC=C(C(C)C)C1Cl	71.1 ± 0.8	-2.2 ± 0.8  ([1,5] hydrogen shift)

---

# CC(N)CNS.FC1=CCNC1
C[C@@H](CNS)N[C@@]1(F)CCNC1	51.6 ± 0.9	-27.1 ± 0.8  (addition)
C[C@@H](N)CN(S)[C@@]1(F)CCNC1	54.1 ± 0.9	-24.9 ± 0.8  (addition)

---

# CCC(C)=C=CO
CC/C(C)=C\C=O	48.7 ± 0.3	-23.7 ± 0.3  ([1,3] hydrogen shift)
C=C.CC#CCO	59.7 ± 0.3	+29.4 ± 0.3  (loss of ethylene)
CC/C(C)=C/C=O	61.9 ± 0.3	-23.8 ± 0.3  ([1,3] hydrogen shift)
C#CC(=C)CC.O	73.0 ± 0.3	+13.4 ± 0.3  (loss of water)
C#C/C(C)=C/C.O	73.4 ± 0.3	+12.0 ± 0.3  (loss of water)
C.CCC#CC=O	82.8 ± 0.3	+13.1 ± 0.3  (loss of methane)
CC.CC#CC=O	83.3 ± 0.3	+15.0 ± 0.3  (loss of ethane)

---

# C=CC(C)(O)CO
C/C=C(/C)O.C=O	45.2 ± 0.3	+17.0 ± 0.3  (loss of formaldehyde)
C=CC(=C)CO.O	66.4 ± 0.3	+15.2 ± 0.3  (loss of water)
C[C@@H]1[C@@H](O)[C@]1(C)O	68.8 ± 0.3	+9.5 ± 0.3
C[C@@H]1OC[C@]1(C)O	71.3 ± 0.3	+7.9 ± 0.3
C=C/C(C)=C\O.O	76.4 ± 0.3	+9.5 ± 0.3  (loss of water)
C=C=C(C)CO.O	78.6 ± 0.3	+27.1 ± 0.3  (loss of water)
CC1(O)CCOC1	79.0 ± 0.3	-7.6 ± 0.3
C.C=CC(=O)CO	86.0 ± 0.3	+8.2 ± 0.3  (loss of methane)
C=C.CC(=O)CO	89.5 ± 0.3	+12.8 ± 0.3  (loss of ethylene)

---

# C=C/C(=C\CC)N(C)O
C/C=C/C(=C\C)N(C)O	38.2 ± 0.6	-2.7 ± 0.6  ([1,5] hydrogen shift)
CCC1CC=C1N(C)O	45.9 ± 0.6	+5.0 ± 0.6  (ring closure (ring of 4))
C=C/C(=N/C)C(O)CC	49.8 ± 0.6	-33.8 ± 0.6  ([1,3] shift of a group)